Computed reactions and barriers (gas phase, no zero-point energy; closed-shell steps only; from a machine-learned potential, ±0.8 kcal/mol)

SN[CH2:4][CH:3]1CCC=C[N:2]1N=[CH2:1] → SN/[CH:4]=[CH:3]/CC/C=C\[N:2]=N\[CH3:1] (rearrangement): broken N2–C3, C4–H5; formed C1–H5; barrier 62.0 kcal/mol   ΔE 14.6 kcal/mol

C=N[N:1]1C=[CH:2]CC[CH:3]1[CH2:4]NS → C=N/[N:1]=C/[CH2:2]CC/[CH:3]=[CH:4]\NS (rearrangement): broken N1–C3, C4–H5; formed C2–H5; barrier 68.2 kcal/mol   ΔE 10.4 kcal/mol

SNCC1CCC=CN1[N:2]=[CH2:1] → SNCC1CCC=CN1[NH:2][CH:1] ([1,2] hydrogen shift): broken C1–H3; formed N2–H3; barrier 86.2 kcal/mol   ΔE 43.5 kcal/mol